Computed reactant, transition state and product (gas phase, electronic energies; machine-learned potential, ±3 kJ/mol)

C=NC(CCl)(OCC)SC → C=S.CCO/C(CCl)=N\C

Reactant (Å):
C 1.265 1.350 -1.942
N 0.054 0.970 -1.865
C -0.438 0.454 -0.606
C -1.779 1.122 -0.334
Cl -1.590 2.862 -0.014
O 0.517 0.603 0.396
C 0.140 0.560 1.775
C -0.024 -0.838 2.336
S -0.884 -1.312 -0.925
C 0.766 -1.950 -1.237
H 1.608 1.721 -2.901
H 1.957 1.327 -1.106
H -2.280 0.679 0.521
H -2.394 1.016 -1.221
H 0.962 1.067 2.278
H -0.753 1.162 1.939
H -0.165 -0.768 3.415
H 0.869 -1.432 2.147
H -0.878 -1.353 1.905
H 1.179 -1.522 -2.148
H 1.419 -1.744 -0.393
H 0.661 -3.025 -1.360

Transition state (Å), 152 kJ/mol above it:
C 1.336 0.470 -2.003
N 0.050 0.838 -1.774
C -0.360 0.766 -0.526
C -1.783 1.155 -0.257
Cl -1.899 2.912 0.076
O 0.547 0.775 0.465
C 0.149 0.831 1.845
C -0.110 -0.537 2.432
S -0.868 -1.602 -0.879
C 0.703 -2.006 -1.326
H 1.659 0.583 -3.031
H 2.095 0.649 -1.246
H -2.205 0.635 0.595
H -2.358 0.953 -1.152
H 0.996 1.305 2.337
H -0.708 1.494 1.956
H -0.286 -0.433 3.502
H 0.754 -1.183 2.286
H -0.970 -1.019 1.977
H 1.211 -0.838 -1.832
H 1.435 -2.208 -0.550
H 0.823 -2.591 -2.233

Product (Å), at 58 kJ/mol:
C 1.390 0.625 -2.139
N 0.015 0.940 -1.792
C -0.258 1.036 -0.558
C -1.670 1.342 -0.166
Cl -1.834 3.027 0.421
O 0.698 0.880 0.390
C 0.352 0.825 1.781
C 0.096 -0.600 2.219
S -1.494 -2.168 -1.023
C 0.030 -2.668 -0.900
H 1.491 0.647 -3.220
H 2.090 1.333 -1.696
H -2.043 0.691 0.619
H -2.283 1.251 -1.052
H 1.216 1.240 2.294
H -0.496 1.473 1.988
H -0.146 -0.625 3.280
H 0.983 -1.209 2.056
H -0.733 -1.037 1.662
H 1.664 -0.370 -1.780
H 0.675 -2.342 -0.090
H 0.468 -3.339 -1.630

Bond lengths, start to saddle to product (Å; atoms in order): C3-S9 1.85, 2.45, 3.46; C10-H20 1.09, 1.37, 2.95; C1-H20 2.88, 1.32, 1.09